Isomers, calculated energies in kcal/mol (electronic energies, gas phase; best shapes found; ±0.6 kcal/mol)

| isomer | energy |
|---|---|
| O=C(Cl)CC1=CNC1 | 0.0 |
| N=CC1=CC(O)(Cl)C1 | 3.9 |
| O[C@@]1(Cl)CC2=CN[C@H]21 | 39.2 |
| O=C(Cl)CC1=C[NH2+][CH-]1 | 46.3 |